[R]C=CC#N with hydrogen chloride (addition): calculated barriers for 11 substituents R (gas phase, electronic energies; relative to separate molecules; lowest routes found)

R = fluoromethyl: Cl.N#C/C=C\CF → N#CCC(Cl)CF

| R | barrier (kcal/mol) | reaction energy (kcal/mol) |
|---|---|---|
| cyclopropyl | 36.3 ± 0.6 | -15.6 ± 0.6 |
| 4-fluorophenyl | 38.8 ± 0.9 | -13.7 ± 0.8 |
| 2-oxopropyl | 40.4 ± 0.6 | -18.1 ± 0.6 |
| propynyl | 43.0 ± 0.6 | -11.8 ± 0.6 |
| silyl | 43.4 ± 0.4 | -15.4 ± 0.4 |
| propargyl | 43.4 ± 0.6 | -16.8 ± 0.6 |
| fluoromethyl | 44.3 ± 0.5 | -18.2 ± 0.5 |
| chloro | 46.3 ± 0.4 | -15.0 ± 0.4 |
| H | 47.0 ± 0.3 | -17.8 ± 0.3 |
| methoxycarbonyl | 49.3 ± 0.6 | -16.4 ± 0.6 |
| difluoromethyl | 50.8 ± 0.6 | -18.0 ± 0.6 |